Computed barriers and reaction energies (gas phase, no zero-point energy; relative to separate molecules; machine-learned potential, ±0.7 kcal/mol)

Br[C:1]1=[CH:2]C12CC2.Cl/[CH:4]=C/[OH:3]>>Cl[C@@H:4](C=[O:3])[C@@H:2]1C2(CC2)[C@H:1]1Br
broken O3–H5; formed C1–H5, C2–C4
activation energy 13 kcal/mol, energy change -64 kcal/mol

Br[C:1]1=[CH:2]C12CC2.Cl/C=C/[OH:3]>>Cl/C=C/[O:3][C@H:2]1C2(CC2)[C@@H:1]1Br
broken O3–H4; formed C1–H4, C2–O3
activation energy 40 kcal/mol, energy change -42 kcal/mol

Br[C:1]1=[CH:2]C12CC2.Cl/C=C/[OH:3]>>Cl/C=C/[O:3][C:1]1(Br)C2(CC2)[CH2:2]1
broken O3–H4; formed C1–O3, C2–H4
activation energy 41 kcal/mol, energy change -45 kcal/mol